Computed reactions, easiest found (gas phase, electronic energies; from a machine-learned potential, ±2 kcal/mol)

S=N[C@@]1(Cl)C[C@H]2CNC=CB21

| product | reaction energy (kcal/mol) | barrier (kcal/mol) |
|---|---|---|
| [S-][N+]1=C(Cl)CC2CNC=CB21 | -52.1 | 7.3 |
| ClC1=NSB2C=CNCC2C1 | -65.9 | 12.5 |
| C=CC/[NH+]=C\C=[B-]1/SN=C1Cl | -19.1 | 18.2 |
| S=[N+]=C(Cl)[B-]12C=CNCC1C2 | 4.5 | 21.4 |